Addition, calculated (electronic energies, gas phase; relative to separate molecules; closed-shell steps only)

reaction energy, barrier in kJ/mol
C=P.CS(=O)(=O)CC(=O)Cl → C=PO[SH](C)(=O)CC(=O)Cl: +170 ± 3, 229 ± 3
C1=CCC=C1.O=C(Cl)CC(F)(F)F → FC(F)(F)/C=C(/Cl)OC1CC=CC1: +25 ± 4, 179 ± 4
O=C(Cl)CCF.P → FCCC(Cl)OP: -47 ± 2, 284 ± 2
C1=NCPC1.N=C1C=CC1O → N=C1[C@H](O)C[C@@H]1[C@H]1CPC=N1: -125 ± 3, 132 ± 3
CC(=O)Cl.F → CC(O)(F)Cl: -14 ± 1, 171 ± 1
Nc1ccccc1.O=C(Cl)CF → N=C1C=CC=C[C@@H]1O[C@H](Cl)CF: +118 ± 4, 252 ± 4
C#N.O=C(Cl)Cc1ccc(Cl)cc1 → N#CC1C=C(Cl)CC=C1CC(=O)Cl: +20 ± 4, 241 ± 4
Cl.O=C(Cl)CF → OC(Cl)(Cl)CF: -4 ± 2, 157 ± 2
C=[O+][O-].CC(=O)CCC(=O)Cl → CC(=O)CC(COO)C(=O)Cl: -216 ± 3, 112 ± 3
Cl.O=C(Cl)Cc1ccccc1 → O=C(Cl)CC1=CC(Cl)C=CC1: +64 ± 3, 197 ± 3